Lowest calculated barriers found (electronic energies, gas phase; machine-learned potential, ±2 kJ/mol)

reactant: NC1OC/C1=N/O
product: N=C/C(CO)=N\O
reaction energy: -60 kJ/mol
barrier: 158 kJ/mol